Isomers, calculated energies in kcal/mol (electronic energies, gas phase; best shapes found)

| isomer | energy |
|---|---|
| C=CNC(CCCl)C(N)=O | 0 |
| N=C1OCCNC1CCCl | 11 ± 1 |
| C=CNC(CCCl)C(=N)O | 13 ± 1 |
| N#CC(CCCl)NCCO | 14 ± 1 |
| NC1=C(CCCl)NCCO1 | 16 ± 1 |
| N=CC(CCCl)NCC=O | 25 ± 1 |
| N=C=C(CCCl)NCCO | 41 ± 1 |
| N=C1O[CH-]C[NH2+]C1CCCl | 81 ± 1 |

| isomer | energy |
|---|---|
| C=BC(=C)C#[N+][O-] | 0 |
| C=C1BC=C1N=O | 0 |
| C=C=BC(=C)N=O | 19 ± 1 |
| C=C1B2CC21N=O | 30 ± 1 |